Computed reactions, easiest found (gas phase, no zero-point energy; relative to separate molecules; products apart, ions in contact; closed-shell steps only; from a machine-learned potential)

Start: CC(C)(C)[N+]#CCF

| product | barrier (kcal/mol) | reaction energy (kcal/mol) |
|---|---|---|
| CC(C)(C)C#[N+]CF | 61 ± 1 | -2 ± 1 |
| CC(C)(C)[N+]1=C(F)C1 | 76 ± 1 | 31 ± 1 |
| C.CC(C)=[N+]=C=CF | 91 ± 1 | 36 ± 1 |

Start: C=C/C=C/F.N=CC1CC1=N

| product | barrier (kcal/mol) | reaction energy (kcal/mol) |
|---|---|---|
| N=C1C[C@H]1[C@H]1NCC=C[C@H]1F | 26 ± 1 | -34 ± 1 |
| N=C1C[C@H]1[C@@H]1CC=C[C@@H](F)N1 | 29 ± 1 | -41 ± 1 |
| C=CC(CF)N/C=C1\CC1=N | 49 ± 1 | -8 ± 1 |
| C/C=C\[C@H](F)[C@@]1(C=N)CC1=N | 52 ± 1 | -24 ± 1 |
| C/C=C\[C@H](F)[C@@H]1C(=N)[C@H]1C=N | 56 ± 1 | -24 ± 1 |

Start: C=C(O)C(F)F.NCC(F)=S

| product | barrier (kcal/mol) | reaction energy (kcal/mol) |
|---|---|---|
| NCC(F)(S)CC(=O)C(F)F | 21 ± 1 | -24 ± 1 |
| CC(O)(NCC(F)=S)C(F)F | 53 ± 1 | -22 ± 1 |

Start: C=C(C)C1=CC=C2SCC21

| product | barrier (kcal/mol) | reaction energy (kcal/mol) |
|---|---|---|
| C=C(C)C1=C2CSC2C=C1 | 36 ± 1 | -1 ± 1 |
| C=C(C)C1C=CC2=C1CS2 | 38 ± 1 | 8 ± 1 |
| C=C(C)[C@]12C=CC(=S)[C@H]1C2 | 41 ± 2 | -6 ± 1 |
| CC1=C[C@]12C=C[C@@H]1SC[C@H]12 | 99 ± 1 | 51 ± 1 |

Start: C[C@H]1CC[C@H](C)N(C)OC1=O

| product | barrier (kcal/mol) | reaction energy (kcal/mol) |
|---|---|---|
| C/N=C(\C)CCC(C)C(=O)O | 46 ± 1 | -32 ± 1 |
| C=CC(C)N(C)O/C(O)=C/C | 86 ± 1 | 41 ± 1 |

Start: FC(=S)C[SiH3]

| product | barrier (kcal/mol) | reaction energy (kcal/mol) |
|---|---|---|
| C=C=S.F[SiH3] | 34 ± 1 | -9 ± 1 |
| C=C(F)S[SiH3] | 34 ± 1 | -2 ± 1 |
| FC1(S)C[SiH2]1 | 56 ± 1 | 23 ± 1 |
| F.[SiH3]C=C=S | 57 ± 1 | 16 ± 1 |
| F/C(S)=C/[SiH3] | 58 ± 1 | 10 ± 1 |
| FC1C[SiH2]S1 | 59 ± 1 | -18 ± 1 |

Start: C=CCNC(=C)C#CC

| product | barrier (kcal/mol) | reaction energy (kcal/mol) |
|---|---|---|
| C=CCCC(=N)C#CC | 32 ± 1 | -8 ± 1 |
| C=CC/N=C(/C)C#CC | 61 ± 1 | -5 ± 1 |
| C=C(C#CC)N1CC1C | 73 ± 1 | 10 ± 1 |

Start: NC/C=C1/CC=C(O)OC1=O

| product | barrier (kcal/mol) | reaction energy (kcal/mol) |
|---|---|---|
| NC/C=C(/CC=C=O)C(=O)O | 50 ± 1 | 4 ± 1 |